Easiest reactions found, calculated (gas phase, no zero-point energy; products apart, ions in contact; ±0.03 eV)

reaction, reaction energy, barrier (eV)
CC(=O)NC(Br)C[Si](C)(C)C>>CC(=O)/[NH+]=C/C[Si](C)(C)C.[Br-],0.38,1.23
CC(=O)NC(Br)C[Si](C)(C)C>>C/C(O)=[NH+]/C=C/[Si](C)(C)C.[Br-],0.92,1.90
CC(=O)NC(Br)C[Si](C)(C)C>>C=C(O)NC(Br)C[Si](C)(C)C,0.99,2.96
CC(=O)NC(Br)C[Si](C)(C)C>>C=C=O.C[Si](C)(C)CC(N)Br,1.73,3.44
CC(=O)NC(Br)C[Si](C)(C)C>>C.C[Si](C)(C)CC(Br)N=C=O,0.80,3.77